Calculated reactions, lowest barriers found (gas phase, no zero-point energy; reactants and products apart; closed-shell steps only)

reaction, barrier, reaction energy (kcal/mol)
C=C(C)C(N)(S)CBr>>C=C(C)C([NH3+])([S-])CBr  32.1 ± 0.6  +14.1 ± 0.6
C=C(C)C(N)(S)CBr>>C=C(C)C(=N)CBr.S  36.0 ± 0.6  +12.1 ± 0.6
C=C(C)C(N)(S)CBr>>C=C(C)C([NH3+])(S)[CH-]Br  67.6 ± 0.6  +56.4 ± 0.6
C=C(C)C(N)(S)CBr>>C=C(C)C(N)=S.CBr  70.6 ± 0.6  +2.0 ± 0.6
C=C(C)C(N)(S)CBr>>CC1(C)NC1(S)CBr  71.9 ± 0.6  +6.7 ± 0.6
COS(=O)(=O)OCP(C)C.S>>COS(=O)(O)(S)OCP(C)C  51.9 ± 0.8  +46.7 ± 0.8
COS(=O)(=O)OCP(C)C.S>>COS(=O)(=O)S.CP(C)CO  58.6 ± 0.8  +9.9 ± 0.8
COS(=O)(=O)OCP(C)C.S>>COS(O)(OS)OCP(C)C  80.1 ± 0.9  +53.7 ± 0.8
COS(=O)(=O)OCP(C)C.S>>COS(=O)OCP(C)C.OS  82.6 ± 0.8  +31.4 ± 0.8
COCCOSNN>>COCC[OH+][S-].N=N  54.2 ± 0.6  +54.8 ± 0.6
COCCOSNN>>COCCOS.N=N  55.7 ± 2.1  +27.4 ± 0.6
C=C(C)[C@H](O)[C@@H](C)S>>C[C@H]1SC(C)(C)[C@@H]1O  50.5 ± 2.1  -8.0 ± 0.6
C=C(C)[C@H](O)[C@@H](C)S>>C=CS.CC(C)=CO  61.0 ± 0.6  +23.3 ± 0.6
C=C(C)[C@H](O)[C@@H](C)S>>C[C@H]1SC[C@@H](C)[C@@H]1O  63.0 ± 2.1  -18.1 ± 0.6
C=C(C)[C@H](O)[C@@H](C)S>>C=C(C)/C=C(/C)S.O  73.4 ± 0.6  +8.9 ± 0.6
C=CC/C(C=S)=C/C>>C=CC/C(C=C)=C/S  29.0 ± 0.6  +2.8 ± 0.6
CC(=S)CN(C)O>>C=C(C)S.CN=O  34.8 ± 0.5  +24.3 ± 0.5
CC(=S)CN(C)O>>C=NC.CC(O)=S  46.2 ± 0.5  -24.9 ± 0.5
CC(=S)CN(C)O>>C/N=C/C(C)=S.O  55.6 ± 0.5  -27.8 ± 0.5
CC(=S)CN(C)O>>C=C(S)CN(C)O  60.0 ± 0.5  +1.9 ± 0.5
CC(=S)CN(C)O>>C/N=C\C(C)=S.O  60.1 ± 0.5  -19.4 ± 0.5
CC(=S)CN(C)O>>C=NCC(C)=S.O  65.0 ± 0.5  -21.2 ± 0.5